[R]C=CO with cyanide (hydrogen transfer between molecules): computed barriers for 5 substituents R (electronic energies, gas phase; relative to the pair in contact; lowest routes found; ±0.5 kcal/mol)

R = 2-furyl: O/C=C\c1ccco1.[C-]#N → C#N.[O-]/C=C\c1ccco1

barrier, kcal/mol
O/C=C\C(F)F.[C-]#N → C#N.[O-]/C=C\C(F)F: 1.2
O/C=C\F.[C-]#N → C#N.[O-]/C=C\F: 1.1
O/C=C\c1ccco1.[C-]#N → C#N.[O-]/C=C\c1ccco1: 1.1
O/C=C\Cl.[C-]#N → C#N.[O-]/C=C\Cl: 6.8
O/C=C\CCl.[C-]#N → C#N.[O-]/C=C\CCl: 1.3